Loss of ethylene: 10 computed examples (electronic energies, gas phase; products apart; closed-shell steps only; ±0.6 kcal/mol)

(barrier, reaction energy; kcal/mol)
CCN(C(C)=N)C1=CC1 → C/C(N)=N\C1=CC1.C=C: 57, +24
C=C(SN)C(S)CC → C/C(=C/S)SN.C=C: 57, +24
C=C(SN)C(S)CC → C/C(=C\S)SN.C=C: 58, +24
C=C(C)C(Cl)(CC)CCN → C=C.CC(C)=C(Cl)CCN: 59, +24
CCBN(C=N)CC → C=C.CCB/N=C\N: 63, +28
C=C(CCC)/C(Br)=C/O → C=C.C=C(C)/C(Br)=C/O: 65, +25
C#CC(C)(CC)P(N)C=C → C#CC(C)(CC)P=N.C=C: 87, +32
C=CC(C)/N=C(/C)SC → C=C.C=C(/N=C/C)SC: 88, +28
CCBN(C=N)CC → C=C.CCBNC=N: 96, +19
CCC#CC#CN → C#CC#CN.C=C: 112, +30